[1,4] hydrogen shift, calculated (gas phase, no zero-point energy; closed-shell steps only; from a machine-learned potential)

(reaction energy, barrier; eV)
- CC(=O)NC(C=O)/C=C/CC(=O)O → C/C(O)=[NH+]/C(/C=C/CC(=O)O)=C/[O-]: 1.26 ± 0.04, 1.35 ± 0.04
- C=C(C)/C(S)=N/S → CC(C)=C([S-])N=[SH+]: 1.12 ± 0.09, 1.79 ± 0.02
- Nc1c[nH]cc1N=S → N=C1C=[NH+]C=C1N[S-]: 0.62 ± 0.09, 1.46 ± 0.09
- NSC1=C(O)OC2N=C12 → N[SH+]C1=C([O-])OC2N=C12: 0.71 ± 0.03, 1.00 ± 0.03
- C=C(C)C(=O)C(C)([SiH3])OC → C=C(C)C(=[OH+])C(C)([SiH2-])OC: 1.79 ± 0.03, 2.30 ± 0.03
- C=CC(O)N(C)C(=C)CC → C=C[C-](O)/[N+](C)=C(\C)CC: 1.18 ± 0.03, 1.99 ± 0.03
- CC#C/C(=C/C)N(C)S → CC#C/C(CC)=[N+](\C)[S-]: -0.35 ± 0.03, 1.20 ± 0.03
- C=C1OC(C)N(C)N=C1NN → CC1=C(N=[NH2+])[N-]N(C)C(C)O1: 1.04 ± 0.09, 2.99 ± 0.09
- C=C1N=C([O-])[NH+]=C1O → CC1=NC(=O)NC1=O: -1.41 ± 0.02, 1.14 ± 0.02
- O=NC1=C(F)NC1 → O/N=C1\[CH-][NH+]=C1F: 1.38 ± 0.02, 2.21 ± 0.03
- CC1(C)C=CN=CC1 → CC1(C)C[C]N=CC1: 2.24 ± 0.02, 3.39 ± 0.02
- CC(=O)NCC(=O)Br → C/C(O)=[NH+]/C=C(\[O-])Br: 1.38 ± 0.02, 1.40 ± 0.02